Calculated relative energies of isomers, kJ/mol (electronic energies, gas phase; best shapes found; ±3 kJ/mol)

isomer,energy
C=C(/C(F)=C/C)C(Cl)CN,0
C[C@@H]1CC([C@H](Cl)CN)=C1F,30
CC1C/C(=C(\Cl)C[NH3+])[C-]1F,261

---

isomer,energy
C=CC1=C(C)C(O)P1C,0
CPCC=C=C(C)C=O,27
CC#CCCP(C)C=O,46
CC1=C=CCP(C)C1O,81